Loss of acetaldehyde: 6 computed examples (gas phase, electronic energies; closed-shell steps only; ±3 kJ/mol)

(barrier; kJ/mol)
- C=N[C@H]([C@@H](C)O)P(C)C → C/N=C/P(C)C.CC=O: 203
- B[C@H](CCC)[C@H](C)OC=C → B/C(=C\C)CCC.CC=O: 172
- C=COC1(NC)CCS1 → CC=O.CNC1=CCS1: 155
- C=CCC[C@H](CBr)[C@@H](C)O → C=CCCCCBr.CC=O: 379
- C/C=C\[C@]1(OCC)C[C@@H]1C → CC/C=C1/CC1C.CC=O: 226
- CON(C=O)C(C)O → CC=O.CO/N=C/O: 110